Calculated relative energies of isomers, kcal/mol (gas phase, electronic energies; best shapes found; from a machine-learned potential, ±0.6 kcal/mol)

| isomer | energy |
|---|---|
| C1=CC2(CCN2)N=C1 | 0.0 |
| C1=CNC2CNC2=C1 | 5.3 |
| N=C/C=C\C1=CCN1 | 17.9 |
| C1=CC2=C(CN2)NC1 | 17.9 |
| C1=C[C@@]23NC[C@@H]2N3C1 | 28.0 |

---

| isomer | energy |
|---|---|
| C/C=C(/C)CCP=O | 0.0 |
| C=C(C)C(C)PC=O | 17.9 |
| C=C(C)C(C)P1CO1 | 18.4 |
| C=C(C)/C(C)=P/CO | 25.3 |

---

| isomer | energy |
|---|---|
| CN([SiH3])C(=O)[PH](=N)N | 0.0 |
| CN([SiH3])C(=O)PNN | 26.8 |
| CN([SiH3])/C([O-])=P/N[NH3+] | 44.0 |
| CN([SiH3])/C(O)=P\NN | 48.3 |
| CN([SiH3])/C([O-])=P\N[NH3+] | 63.8 |

---

| isomer | energy |
|---|---|
| CC(=O)/C(CS(C)=O)=N/O | 0.0 |
| CC(=O)/C(=C\[S+](C)O)[N-]O | 18.1 |
| C/C([O-])=C(/C[S+](C)O)N=O | 20.2 |
| [CH2-][S+]1C/C(=N\O)C(C)(O)O1 | 24.3 |
| [CH2-][S+](O)C/C(=N\O)C(C)=O | 28.1 |